Lowest calculated barriers found (electronic energies, gas phase; products apart; closed-shell steps only; machine-learned potential)

{
 "reactant": "NC(=O)C(O)/C=C\\C=O",
 "reactions_kcal_mol": [
  {
   "product": "NC(=O)/C(O)=C/C=C\\O",
   "barrier": 33,
   "reaction_energy": -2,
   "error": 1,
   "type": "[1,5] hydrogen shift"
  },
  {
   "product": "NC(=O)[C@H]1O[C@@H]1/C=C\\O",
   "barrier": 35,
   "reaction_energy": 17,
   "error": 1
  },
  {
   "product": "NC(=O)O/C=C\\C=C\\O",
   "barrier": 49,
   "reaction_energy": 1,
   "error": 1,
   "type": "[1,5] shift of a group"
  },
  {
   "product": "N=C(O)C(O)/C=C\\C=O",
   "barrier": 54,
   "reaction_energy": 16,
   "error": 1,
   "type": "[1,3] hydrogen shift"
  },
  {
   "product": "N=C=O.O=CC/C=C/O",
   "barrier": 57,
   "reaction_energy": 19,
   "error": 1,
   "type": "loss of isocyanic acid"
  },
  {
   "product": "NC(=O)C(O)C=C=CO",
   "barrier": 74,
   "reaction_energy": 24,
   "error": 1,
   "type": "[1,3] hydrogen shift"
  },
  {
   "product": "O=C[C@H]1C[C@@H](O)C(=O)N1",
   "barrier": 81,
   "reaction_energy": -9,
   "error": 2
  }
 ]
}

{
 "reactant": "COc1ccc(C(=O)/C=C\\C(O)S)cc1",
 "reactions_kcal_mol": [
  {
   "product": "COc1ccc(C(=O)/C=C\\C=S)cc1.O",
   "barrier": 41,
   "reaction_energy": 11,
   "error": 1,
   "type": "loss of water"
  },
  {
   "product": "COc1ccc(C(=O)/C=C\\C=O)cc1.S",
   "barrier": 48,
   "reaction_energy": 13,
   "error": 1,
   "type": "loss of hydrogen sulfide"
  }
 ]
}

{
 "reactant": "O=C(/C=C/C(O)Br)c1ccc(F)cc1",
 "reactions_kcal_mol": [
  {
   "product": "Br.O=C/C=C/C(=O)c1ccc(F)cc1",
   "barrier": 27,
   "reaction_energy": 12,
   "error": 1,
   "type": "loss of hydrogen bromide"
  },
  {
   "product": "C=CC(=O)c1ccc(F)cc1.O=CBr",
   "barrier": 90,
   "reaction_energy": 14,
   "error": 1
  }
 ]
}

{
 "reactant": "N#Cc1ccc(C(O)/C=C/C(=O)[SiH3])cc1",
 "reactions_kcal_mol": [
  {
   "product": "N#Cc1ccc(C(O)/C=C/C(O)=[SiH2])cc1",
   "barrier": 56,
   "reaction_energy": 22,
   "error": 1,
   "type": "[1,3] hydrogen shift"
  }
 ]
}